Ring closure (ring of 5), calculated (gas phase, electronic energies; machine-learned potential)

reaction energy in kcal/mol
C=C(Cl)C(=S)/C(CC)=N/C>>CCC1=[N+](C)CC(Cl)=C1[S-]  -11.2 ± 0.7
NCC(Br)C=C=O>>[O-]C1=CC(Br)C[NH2+]1  +0.8 ± 0.5
C=N/C(O)=C(/CF)SC>>C[S+]1CN=C(O)[C-]1CF  +8.1 ± 0.6
C=C(O)N=C=C=C(CN)CN>>NCC(CN)=C1[C]N=C(O)C1  +11.5 ± 2.1